Easiest reactions found, calculated (gas phase, electronic energies; products apart; closed-shell steps only)

reaction, reaction energy, barrier (kcal/mol)
C/C=C(/N)C(C)C(=O)CF >> CCC(=N)C(C)C(=O)CF  -1.4 ± 0.7  66.6 ± 0.7
C/C=C(/N)C(C)C(=O)CF >> CC=C=N.CCC(=O)CF  29.0 ± 0.7  111.8 ± 0.7
C=N[C@]1(C=S)C[C@@H](Cl)S1 >> Cl[C@@H]1CC2=NCS[C@H]2S1  -33.9 ± 0.6  14.4 ± 0.7
C=N[C@]1(C=S)C[C@@H](Cl)S1 >> Cl[C@@H]1C[C@H]2SCN=C2S1  -38.8 ± 0.6  47.3 ± 0.6
C=N[C@]1(C=S)C[C@@H](Cl)S1 >> C/N=C(/C=S)CC(=S)Cl  -4.7 ± 0.6  50.3 ± 2.1
C=C=C(/C=C/N)C(F)Cl >> C=C1C([C@H](F)Cl)=C[C@@H]1N  0.8 ± 0.6  30.1 ± 0.7
C=C=C(/C=C/N)C(F)Cl >> C#CC(/C=C/N)=C/F.Cl  15.8 ± 0.6  47.0 ± 0.7
C=C=C(/C=C/N)C(F)Cl >> CC1=C([C@H](F)Cl)[C@H]1C=N  15.7 ± 0.6  62.7 ± 0.7
C=C=C(/C=C/N)C(F)Cl >> C=C=C(CC=N)C(F)Cl  1.6 ± 0.6  64.3 ± 0.6
C=C=C(/C=C/N)C(F)Cl >> C#CC(=C\Cl)/C=C/N.F  10.6 ± 0.6  70.3 ± 0.7
OC1CCC=C1S >> OC1CCCC1=S  -2.6 ± 0.5  49.9 ± 0.5
OC1CCC=C1S >> O.SC1=CCC=C1  11.0 ± 0.5  66.6 ± 0.5
OC1CCC=C1S >> OCCCC=C=S  22.7 ± 0.5  67.2 ± 0.5
OC1CCC=C1S >> S[C@]12CCC[C@H]1O2  11.6 ± 0.5  67.9 ± 0.5
OC1CCC=C1S >> O=CCC/C=C/S  11.0 ± 0.5  85.7 ± 0.5
OC1CCC=C1S >> CC/C=C(/S)C=O  6.8 ± 0.5  86.9 ± 0.5
CC(=O)CC1CCC=C1C >> C[C@@]1(O)C[C@@H]2CC=C[C@@]21C  13.2 ± 0.4  50.9 ± 0.4
CC(=O)CC1CCC=C1C >> C=C1[C@H]2CC[C@@H]1[C@@](C)(O)C2  5.8 ± 0.4  51.6 ± 0.4
CC(=O)CC1CCC=C1C >> C=C(O)CC1CCC=C1C  12.3 ± 0.4  80.3 ± 2.0
FC(F)(F)OC1=CCCC1CCl >> C=C1CCC=C1OC(F)(F)F.Cl  14.5 ± 0.8  61.1 ± 0.8
FC(F)(F)OC1=CCCC1CCl >> FC(F)(F)O[C@]12C[C@H]1CC[C@H]2Cl  7.0 ± 0.8  74.9 ± 0.8
CSC(C)/C(N)=N/OCN >> C/C=C(/N)NOCN.C=S  49.7 ± 0.7  55.9 ± 0.7
CSC(C)/C(N)=N/OCN >> C=N.CSC(C)/C(N)=N/O  21.5 ± 0.7  65.1 ± 0.7
CSC(C)/C(N)=N/OCN >> C=N.CS[C@H](C)[C@@H](N)N=O  49.5 ± 0.7  67.4 ± 0.7
CSC(C)/C(N)=N/OCN >> CN.CSC(C)C(=N)N=O  48.6 ± 0.7  71.1 ± 0.7
FC(F)(F)C1=CCCC1c1ccco1 >> F.FC(F)=C1C=CCC1c1ccco1  26.5 ± 1.0  84.3 ± 1.0
FC(F)(F)C1=CCCC1c1ccco1 >> C/C=C\C(=C\c1ccco1)C(F)(F)F  17.3 ± 1.0  86.5 ± 1.0